Easiest reactions found, calculated (gas phase, no zero-point energy; reactants and products apart; closed-shell steps only)

reaction, barrier, reaction energy (kcal/mol)
C=CN(C)C.CN=[N+]=[N-]>>CN(C)C1CN=NN1C,16 ± 1,-25 ± 1
C=CN(C)C.CN=[N+]=[N-]>>CN1CC(N(C)C)N=N1,22 ± 1,-25 ± 1
C=CN(C)C.CN=[N+]=[N-]>>C/N=N/[N-]CC=[N+](C)C,28 ± 1,25 ± 1
C=CN(C)C.CN=[N+]=[N-]>>CN(C)C1CN1C.N#N,38 ± 1,-52 ± 1
C=CN(C)C.CN=[N+]=[N-]>>C=C[N+](C)(C)[N-]C.N#N,39 ± 1,-3 ± 1
C=CN(C)C.CN=[N+]=[N-]>>CCC(N=[N+]=[N-])N(C)C,64 ± 1,-25 ± 1
CN(C)/C=C/C=O.CN=[N+]=[N-]>>CN(C)[C@H]1N=NN(C)[C@@H]1C=O,29 ± 1,-15 ± 1
CN(C)/C=C/C=O.CN=[N+]=[N-]>>COC(/C=C/N(C)C)N=[N+]=[N-],71 ± 1,-1 ± 1
C=CN(C)C.COO>>COOC(C)N(C)C,26 ± 1,-20 ± 1
C=CN(C)C.COO>>C=C[N+](C)(C)[O-].CO,35 ± 1,-7 ± 1
C=CN(C)C.COO>>CCC(OO)N(C)C,67 ± 1,-29 ± 1
CN(C)/C=C/C#N.COO>>COOC(CC#N)N(C)C,32 ± 1,-13 ± 1
CN(C)/C=C/C#N.COO>>COOC(=N)/C=C/N(C)C,47 ± 1,-11 ± 1
CN(C)/C=C/C#N.COO>>COOC(C=C=N)N(C)C,50 ± 1,14 ± 1
C=COC.CN(C)/C=C/CO>>COCCC(/C=C/O)N(C)C,46 ± 1,-17 ± 1
C=COC.CN(C)/C=C\C#N>>C/N=C(/C=C\N(C)C)CC=O,80 ± 2,-11 ± 1
C=COC.CN(C)/C=C\C#N>>C=COCC(C#N)CN(C)C,102 ± 1,-14 ± 1
C=COC.CN(C)/C=C/N(C)C>>C/N=C\[C@H](C[C@H](C)OC)N(C)C,80 ± 2,-25 ± 1
C=COC.CN(C)/C=C/Br>>CN(C)[C@H]1COCC[C@@H]1Br,86 ± 1,-39 ± 1
C=COC.CN(C)/C=C/Br>>COCC/C(Br)=C\N(C)C,95 ± 1,-19 ± 1
C=COC.CN(C)/C=C/Br>>C=CCN(C)/C=C/Br.CO,99 ± 1,-3 ± 1